Loss of ethanol, calculated barrier and reaction energy (gas phase, no zero-point energy; products apart; closed-shell steps only; ±0.017 eV)

barrier, reaction energy in eV
- CCO/C(O)=C(/C)Cl → CC(Cl)=C=O.CCO: 1.85, 0.86
- CCOC(Cl)CBr → CCO.Cl/C=C/Br: 3.39, 1.10
- CCCC(C)(O)OCC → CCCC(C)=O.CCO: 1.91, 0.46
- CCCC(C)(O)OCC → C=C(O)CCC.CCO: 2.92, 0.95
- CCOC1(C)OCC=C1C → C=C1OCC=C1C.CCO: 2.62, 0.82
- CCOC1(C)OCC=C1C → CCO.Cc1ccoc1C: 2.54, 0.23